Calculated relative energies of isomers, eV (electronic energies, gas phase; best shapes found; machine-learned potential, ±0.02 eV)

CCN(C)N1C=CCC1 < C=CN(C=C)N(C)CC < CCN(C)N1[C@H]2CC[C@H]21
0.00, 0.58, 1.26

C#CCNC(O)(O)NC < C=C1CC(O)(NC)NO1 < C#CCC(O)(NC)NO
0.00, 0.30, 1.44

CB1CCC(=O)N1 < CCB(C)N=C=O < CB1NC(=O)C1C < CCB(C)OC#N
0.00, 0.63, 1.01, 1.41

CC(C)(O)/C=N/N < C[C@]1(O)C[C@H]1NN < C[C-]([OH2+])C/C=N/N
0.00, 0.93, 3.58

C/N=C/[SiH](F)CS < CN(CF)[SiH]1CS1 < C=N[SiH](CF)CS < CN1[C@H](F)[Si@H]1CS < C/[N+](=C\F)[SiH-]CS < C/[N+](=C/F)[SiH-]CS
0.00, 0.75, 1.63, 2.41, 2.97, 3.06

CCC1=C(C)NCC1=O < CCc1c(O)c[nH]c1C < CC1NCC(=O)C12CC2 < CCC(=C=O)/C(C)=N\C < CCC1=C(C)N2CC12O
0.00, 0.19, 0.88, 1.27, 2.72